Isomers by computed energy, kcal/mol (gas phase, electronic energies; best shapes found)

C=CC1=CC(C=O)C1 < O=CC/C=C1/C=CC1 < C1=CC2(C=CC2)OC1 < O/C=C/C=C1/C=CC1 < O=CCCC1=CC=C1 < O[C@H]1C[C@H]1C1=CC=C1
0.0, 4.5 ± 0.3, 5.0 ± 0.3, 7.7 ± 0.3, 39.3 ± 0.3, 56.4 ± 0.3

---

C[C@H]1NC(C)(C)C[Si@H](C)O1 < C/C=N/C(C)(C)C[SiH](C)O < [CH2-][SiH]1OC(C)[NH+]1C(C)(C)C
0.0, 3.5 ± 0.7, 44.7 ± 0.7

---

OB(O)/C=C\C(F)F < OB(O)CC=C(F)F < OB(O)C1[C@H](F)[C@H]1F < OB1OC1CC(F)F
0.0, 5.6 ± 0.6, 15.4 ± 0.6, 30.2 ± 0.6

---

N[C@H]1CC(=O)O[C@@H]1Br < O=C1C[C@@H]([C@H](O)Br)N1 < NC(CC=O)C(=O)Br < NC(C=O)CC(=O)Br < N=CCC(=O)OCBr < N[C@H]1C=C(O)O[C@@H]1Br < C=C(O)OC(Br)C=N
0.0, 13.0 ± 0.6, 13.2 ± 0.6, 13.6 ± 0.6, 16.8 ± 0.6, 23.0 ± 0.6, 39.4 ± 0.6